Calculated barriers for different R in [R]CN=C=S with hydroxyborane ([2+2] cycloaddition) (gas phase, electronic energies; relative to separate molecules; lowest routes found; machine-learned potential, ±0.6 kcal/mol)

R = trifluoromethoxy: BO.FC(F)(F)OCN=C=S → FC(F)(F)OCN1[BH2-][OH+]C1=S

barrier relative to R = H, reaction energy (kcal/mol)
R = bromo, 0, 5
R = difluoromethyl, 0, 6
R = H, 0, 6
R = dimethylphosphino, 3, 8
R = trifluoromethoxy, 3, 6
(R = H: 13 kcal/mol)